[1,5] hydrogen shift: 6 computed examples (gas phase, electronic energies)

(reaction energy; eV)
C=C/C(N=O)=C(/C)O → C=C/C(=N/O)C(=C)O: -0.23 ± 0.02
[O-]CCCC(Cl)CCl → OCCC[C-](Cl)CCl: 0.35 ± 0.02
C=C(CC)/C(CC)=N\O → CC/C(C)=C(\CC)N=O: 0.42 ± 0.03
C/C=C(/Cl)C=C(C)C → C=C(C)/C=C(/Cl)CC: 0.09 ± 0.02
C=CC/C(O)=C/C=O → C=CCC(=O)/C=C\O: -0.01 ± 0.01
CC(N)(O)C1=CC(O)=C[SiH2]1 → CC(N)(O)C1=[SiH]CC(O)=C1: 0.91 ± 0.03